Isomers, calculated energies in kcal/mol (gas phase, no zero-point energy; best shapes found; from a machine-learned potential)

| isomer | energy |
|---|---|
| CCc1c(C)nsc1NC | 0.0 |
| CCC1C(C)=NS/C1=N\C | 11.7 ± 0.7 |
| C=C1NS/C(=N\C)C1CC | 26.5 ± 0.7 |
| CCc1c(C)n[sH+]c1[N-]C | 50.4 ± 0.7 |
| CCC1=C([N-]C)[S+]=NC1C | 59.6 ± 2.1 |